Isomers by computed energy, kJ/mol (gas phase, no zero-point energy; best shapes found; ±3 kJ/mol)

| isomer | energy |
|---|---|
| CO/N=C(\F)[C@@H]1[C@H](C)CN1C | 0 |
| C=NCC(C)/C=C(/F)NOC | 11 |
| C/C=C/N(C)/C=C(/F)NOC | 36 |
| C=CCN(C)/C=C(/F)NOC | 64 |